Loss of formaldehyde, calculated (gas phase, electronic energies; relative to the pair in contact; products in contact; closed-shell steps only)

reaction energy, barrier in kcal/mol
COP(=O)(OC)OCS.[Cl-] → C=O.COP(=O)(Cl)OC.[SH-]: 35.5 ± 0.7, 43.5 ± 0.7
COP(=O)(OC)OCS.[Br-] → C=O.COP(=O)(Br)OC.[SH-]: 41.0 ± 0.8, 47.3 ± 0.8
COP(=O)(OC)OC.O=N[O-] → C=O.COP([O-])OC.O=NO: 44.9 ± 0.8, 95.3 ± 2.1
COP(=O)(OC)OCCF.[Cl-] → C=O.COP(O)OCCF.[Cl-]: 38.8 ± 0.8, 103.1 ± 2.2
COP(=O)(OC)OCCF.[Cl-] → C=O.CO[PH](=O)OCCF.[Cl-]: 35.2 ± 0.8, 103.2 ± 2.2